Easiest reactions found, calculated (electronic energies, gas phase; products apart; closed-shell steps only; machine-learned potential, ±0.6 kcal/mol)

Reactions of CC(C)(CC(=O)Cl)N=O
- CC(C)(C=C=O)N=O.Cl: barrier 46 kcal/mol, energy change 28 kcal/mol
- CC1(C)C=C(Cl)ON1O: barrier 55 kcal/mol, energy change 34 kcal/mol
- C=C(C)N=O.C=C(O)Cl: barrier 66 kcal/mol, energy change 41 kcal/mol
- CC(C)(/C=C(/O)Cl)N=O: barrier 75 kcal/mol, energy change 22 kcal/mol
- CC(C)(/C=C(\O)Cl)N=O: barrier 77 kcal/mol, energy change 19 kcal/mol

Reactions of N#CCCC(F)CO
- F.N#CC/C=C\CO: barrier 66 kcal/mol, energy change 19 kcal/mol
- C=C(F)CCC#N.O: barrier 78 kcal/mol, energy change 12 kcal/mol
- C=C(F)CO.C=C=N: barrier 80 kcal/mol, energy change 52 kcal/mol
- OCC1(F)CC[C]N1: barrier 87 kcal/mol, energy change 34 kcal/mol
- N=C=CCC(F)CO: barrier 93 kcal/mol, energy change 27 kcal/mol
- N#CCC(F)CCO: barrier 94 kcal/mol, energy change 1 kcal/mol
- OC1=NCC(F)CC1: barrier 106 kcal/mol, energy change -12 kcal/mol

Reactions of CC(C)(C)CC(Br)CO
- Br.CC(C)(C)/C=C/CO: barrier 48 kcal/mol, energy change 21 kcal/mol
- Br.CC(C)(C)C/C=C\O: barrier 54 kcal/mol, energy change 18 kcal/mol
- C=C(Br)CC(C)(C)C.O: barrier 75 kcal/mol, energy change 13 kcal/mol
- CC(C)(C)C(CO)CBr: barrier 80 kcal/mol, energy change 4 kcal/mol
- CC(C)(C)CC(Br)C=O.[H][H]: barrier 95 kcal/mol, energy change 27 kcal/mol
- C=O.CC(C)(C)CCBr: barrier 97 kcal/mol, energy change 20 kcal/mol
- CC(C)(C)CCC(O)Br: barrier 113 kcal/mol, energy change -3 kcal/mol